Computed reactions, easiest found (gas phase, electronic energies; products apart; from a machine-learned potential)

reaction, reaction energy, barrier (kJ/mol)
CC/C(P)=C(/C)CCS >> C=C(C)C(P)CC.C=S  +118 ± 3  174 ± 3
CC/C(P)=C(/C)CCS >> CC[C@@H](P)[C@@]1(C)CCS1  -8 ± 3  229 ± 9
CC/C(P)=C(/C)CCS >> CCC(=P)C(C)CCS  +1 ± 3  263 ± 3